Calculated reaction path (gas phase, electronic energies; machine-learned potential, ±0.6 kcal/mol)

CC(CCN)C(O)O → CC(C=O)CCN.O (loss of water)

Reactant (Å):
C -2.08 0.65 -0.30
C -0.76 0.13 0.23
C 0.41 0.64 -0.62
C 1.71 0.86 0.14
N 2.71 1.45 -0.75
C -0.79 -1.39 0.27
O -1.85 -1.77 1.11
O 0.42 -1.98 0.71
H -2.92 0.33 0.31
H -2.25 0.30 -1.32
H -2.07 1.74 -0.33
H -0.63 0.47 1.26
H 0.59 -0.05 -1.45
H 0.13 1.60 -1.07
H 1.53 1.56 0.95
H 2.04 -0.09 0.58
H 2.91 0.82 -1.51
H 3.58 1.60 -0.26
H -0.93 -1.79 -0.74
H -1.88 -2.73 1.12
H 0.57 -1.66 1.61

Transition state (Å), 45 kcal/mol above it:
C -2.06 0.50 -0.30
C -0.68 0.19 0.25
C 0.41 0.77 -0.67
C 1.77 0.92 -0.01
N 2.72 1.49 -0.98
C -0.46 -1.29 0.36
O -1.59 -1.84 1.53
O 0.55 -1.78 1.04
H -2.84 0.10 0.35
H -2.19 0.08 -1.30
H -2.21 1.58 -0.38
H -0.56 0.61 1.25
H 0.51 0.13 -1.56
H 0.09 1.75 -1.03
H 1.68 1.62 0.82
H 2.09 -0.04 0.41
H 2.91 0.81 -1.71
H 3.60 1.67 -0.53
H -0.78 -1.84 -0.54
H -2.05 -2.62 1.19
H -0.47 -2.13 1.77

Product (Å), at 3 kcal/mol:
C -1.93 -0.12 -0.68
C -0.54 -0.08 -0.04
C 0.40 0.83 -0.82
C 1.77 0.96 -0.17
N 2.60 1.88 -0.93
C -0.01 -1.49 -0.03
O -1.93 -1.08 2.70
O 0.01 -2.22 0.93
H -2.62 -0.71 -0.08
H -1.89 -0.53 -1.68
H -2.33 0.89 -0.75
H -0.63 0.25 0.99
H 0.51 0.45 -1.84
H -0.04 1.82 -0.90
H 1.65 1.36 0.84
H 2.22 -0.04 -0.06
H 2.80 1.50 -1.85
H 3.49 2.02 -0.48
H 0.35 -1.86 -1.01
H -2.20 -1.57 3.48
H -1.22 -1.59 2.31

Bond lengths, start to saddle to product (Å; atoms in order): C6–O7 1.41, 1.71, 3.36; O8–H21 0.96, 1.30, 1.95; O7–H21 2.47, 1.17, 0.97